[1,2] hydrogen shift, calculated (gas phase, no zero-point energy; closed-shell steps only; machine-learned potential)

(barrier, reaction energy; kcal/mol)
- B1CCNC1 → [BH2-]1C=[NH+]CC1: 11.1 ± 0.3, 5.2 ± 0.3
- CC1(F)C=N[CH-][NH+]=[SiH]1 → CC1(F)C=NC=N[SiH2]1: 44.8 ± 0.6, -12.0 ± 0.6
- C=C(CC(S)NO)C(=O)O → C=C(CC(S)[NH2+][O-])C(=O)O: 54.4 ± 0.7, 22.2 ± 0.7
- CCC1(C)CN1CCNC → CCC1(C)[CH-][NH+]1CCNC: 67.6 ± 0.7, 47.8 ± 0.7
- C=C(C)CNC#CO → C=C(C)C/N=C\[C]O: 72.0 ± 0.6, 15.2 ± 0.6
- CC(=N)[C@@](N)(F)[C@H]1N[C@H]1C → CC(=N)[C@@](N)(F)[C-]1[NH2+][C@H]1C: 68.2 ± 0.7, 42.3 ± 0.7